Lowest calculated barriers found (gas phase, electronic energies; reactants and products apart; closed-shell steps only)

product, barrier, reaction energy (kcal/mol)

Reactions of COC(N)(F)N=N
COC(=N)N=N.F	43.7 ± 0.5	12.6 ± 0.5  (loss of hydrogen fluoride)
C=O.N/N=C(\N)F	47.0 ± 0.5	8.5 ± 0.5  (loss of formaldehyde)
CO.N=NC(=N)F	61.7 ± 0.5	23.9 ± 0.5  (loss of methanol)
CN=N.NC(=O)F	62.7 ± 0.5	-12.8 ± 0.5
CF.N=NC(N)=O	73.0 ± 0.5	-1.1 ± 0.5  (loss of fluoromethane)

Reactions of CC(=O)SNO.ClCC1(Cl)CO1
CC(=O)OC(Cl)(CCl)CSNO	44.4 ± 0.9	-36.8 ± 0.8

Reactions of COCC/C(C)=C1\C=CC=[O+]1
C=C(CC[OH+]C)c1ccco1	19.8 ± 0.5	10.6 ± 0.5  ([1,5] hydrogen shift)
C/[O+]=C/C/C(C)=C1\CC=CO1	39.8 ± 0.5	25.4 ± 0.5  ([1,5] hydrogen shift)
CC1(C2=[O+]CC=C2)CCOC1	50.9 ± 0.4	-7.8 ± 0.5
C[o+]1cccc1C1(C)CCO1	75.3 ± 0.4	42.5 ± 0.5
C=C=CC1=[O+]C1(C)CCOC	118.2 ± 0.5	57.3 ± 0.5

Reactions of C/C=C(/F)C(=S)NO
C/C=C(F)\C(S)=N/O	40.7 ± 0.6	7.8 ± 0.6  ([1,3] hydrogen shift)
CC/C(F)=C(/[S-])[NH+]=O	48.9 ± 0.6	35.4 ± 2.1  ([1,5] hydrogen shift)
CC(O)/C(F)=C1\NS1	65.9 ± 0.6	8.7 ± 0.6
ONC1=C(F)CCS1	72.6 ± 0.7	5.6 ± 0.6

Reactions of CC(C)(C)C(=S)C=N
CC(C)(C)[C@@]12N[C@@H]1S2	47.1 ± 0.6	33.0 ± 0.6
CC(C)(C)C(S)=C=N	58.9 ± 2.1	7.7 ± 0.6  ([1,3] hydrogen shift)
C=C(C)C.N=CC=S	66.8 ± 0.6	25.1 ± 0.6

Reactions of CS(=O)/C=C/[N+](C)(C)[BH2-]O
C=CS(C)=O.CN(C)BO	40.8 ± 0.7	-22.7 ± 0.7

Reactions of CC(Br)(NN)C(=N)S
CC(Br)(NN)C(N)=S	29.3 ± 0.6	-10.8 ± 0.6  ([1,3] hydrogen shift)
C/C(Br)=C(/N)S.N=N	54.0 ± 0.6	25.3 ± 0.6

Reactions of N=C1CC(F)N1N
N=C1C[C-](F)N1[NH3+]	72.4 ± 0.5	68.9 ± 0.5  ([1,3] hydrogen shift)
CC(F)N(N)C#N	89.1 ± 0.5	-3.7 ± 0.5
NC1=CC(F)N1N	95.4 ± 0.5	16.5 ± 0.5